Computed reactant, transition state and product (gas phase, electronic energies; from a machine-learned potential, ±0.3 kcal/mol)

C#CC(C#CC)CC → C=C=C1C(=C)C1CC

Start (Å)
C 0.25 2.30 -2.45
C 0.09 1.72 -1.40
C -0.15 1.02 -0.14
C 0.80 -0.09 0.03
C 1.55 -1.03 0.16
C 2.47 -2.15 0.31
C -1.61 0.53 -0.06
C -1.94 -0.08 1.29
H 0.40 2.80 -3.37
H 0.01 1.73 0.68
H 3.07 -2.03 1.21
H 3.14 -2.21 -0.55
H 1.93 -3.09 0.38
H -1.77 -0.20 -0.86
H -2.26 1.38 -0.27
H -1.82 0.65 2.09
H -1.28 -0.93 1.51
H -2.97 -0.44 1.31

Saddle point (Å), 50.7 kcal/mol above the start
C 1.31 0.68 -1.84
C 0.44 0.98 -0.96
C -0.24 0.77 0.32
C 0.61 -0.38 0.70
C 1.54 -1.09 0.30
C 2.51 -1.47 -0.59
C -1.74 0.46 0.21
C -2.34 0.11 1.56
H 1.54 1.10 -2.80
H -0.09 1.61 0.99
H 3.55 -1.25 -0.37
H 2.04 -0.31 -1.49
H 2.35 -2.36 -1.19
H -1.86 -0.37 -0.49
H -2.23 1.33 -0.22
H -2.22 0.94 2.26
H -1.85 -0.76 1.99
H -3.40 -0.10 1.47

Product (Å), 10.9 kcal/mol from the start
C 1.06 1.33 -2.36
C 0.75 0.86 -1.16
C -0.11 0.93 0.04
C 0.97 -0.11 -0.14
C 1.57 -1.16 0.34
C 2.17 -2.22 0.82
C -1.56 0.48 -0.01
C -2.03 -0.07 1.32
H 0.54 2.18 -2.76
H 0.11 1.71 0.76
H 3.06 -2.12 1.43
H 1.84 0.88 -2.95
H 1.79 -3.21 0.61
H -1.65 -0.28 -0.79
H -2.18 1.33 -0.31
H -1.96 0.68 2.11
H -1.41 -0.92 1.62
H -3.06 -0.41 1.27

Bond lengths, start to saddle to product (Å; atoms in order): C6–H12 1.09, 1.54, 4.89; C1–H12 5.68, 1.28, 1.08; C2–C4 2.42, 2.15, 1.42